Isomers by computed energy, kcal/mol (gas phase, no zero-point energy; best shapes found; machine-learned potential, ±0.6 kcal/mol)

CP1CC(CBr)C1=O  0
C=C(CPC)C(=O)Br  0
CP1CC1(C=O)CBr  4
C=C(CBr)C(=O)PC  7
CPCC(=C=O)CBr  11